Computed reactions, easiest found (electronic energies, gas phase; products apart; closed-shell steps only; machine-learned potential)

**OCC1(S)C=CC1**
  C=C/C=C(/S)CO   barrier 134 ± 2 kJ/mol   energy change -38 ± 2 kJ/mol  (ring opening)
  C=O.SC1=CCC1   barrier 204 ± 2 kJ/mol   energy change +77 ± 2 kJ/mol  (loss of formaldehyde)
  OC[C@@]12CC[C@@H]1S2   barrier 234 ± 2 kJ/mol   energy change -27 ± 2 kJ/mol
  C/C=C\C(=S)CO   barrier 262 ± 2 kJ/mol   energy change -63 ± 2 kJ/mol
  S[C@@]12CC[C@@H]1OC2   barrier 297 ± 2 kJ/mol   energy change +26 ± 2 kJ/mol
  CO.S=C1C=CC1   barrier 325 ± 9 kJ/mol   energy change +84 ± 2 kJ/mol  (loss of methanol)

* * *

**COC(=O)/C=C(/O)C#N**
  COC1=CC(=O)C(=N)O1   barrier 183 ± 3 kJ/mol   energy change +22 ± 3 kJ/mol
  COC(=O)CC(=O)C#N   barrier 256 ± 3 kJ/mol   energy change -16 ± 3 kJ/mol  ([1,3] hydrogen shift)
  CO/C(O)=C\C(=O)C#N   barrier 307 ± 3 kJ/mol   energy change +57 ± 3 kJ/mol  ([1,5] hydrogen shift)
  C#N.COC(=O)C=C=O   barrier 375 ± 3 kJ/mol   energy change +59 ± 3 kJ/mol  (loss of hydrogen cyanide)

* * *

**CN[C@@H]1COC[C@H]1CN**
  CN[C@H](C=O)[C@@H](C)CN   barrier 358 ± 9 kJ/mol   energy change -14 ± 3 kJ/mol
  C=C(CN)C(CO)NC   barrier 363 ± 3 kJ/mol   energy change +18 ± 3 kJ/mol
  C=C(NC)C(CN)CO   barrier 374 ± 3 kJ/mol   energy change -3 ± 3 kJ/mol
  C/N=C/COCCCN   barrier 405 ± 3 kJ/mol   energy change +46 ± 3 kJ/mol